Calculated reactions, lowest barriers found (electronic energies, gas phase; products apart; ±2 kJ/mol)

NC(=O)c1cccs1

| product | reaction energy (kJ/mol) | barrier (kJ/mol) | kind |
|---|---|---|---|
| N=C(O)c1cccs1 | 47 | 190 | [1,3] hydrogen shift |
| N=C=O.c1ccsc1 | 74 | 311 | loss of isocyanic acid |
| N=C([O-])C1=[S+]C=CC1 | 266 | 311 | [1,4] hydrogen shift |
| NC1C=CSC1=C=O | 198 | 322 | [1,3] shift of a group |
| O=C1NC12C=CCS2 | 229 | 413 |  |
| NC(=O)C=C=CC=S | 196 | 438 |  |


Sc1ccc(-c2ccccc2)s1

| product | reaction energy (kJ/mol) | barrier (kJ/mol) | kind |
|---|---|---|---|
| C1=C(c2ccccc2)S[C@@H]2S[C@H]12 | 63 | 199 |  |
| [S-]c1ccc(-c2ccccc2)[sH+]1 | 192 | 267 | [1,3] hydrogen shift |